[1,3] shift of a group, calculated barrier and reaction energy (electronic energies, gas phase; closed-shell steps only; machine-learned potential)

barrier, reaction energy in kcal/mol
FC1=C(Cl)OSCS1>>O=C(Cl)C1(F)SCS1  23.9 ± 2.1  -26.5 ± 0.6
CC1(Cl)C(F)=C1Cl>>CC1=C(Cl)C1(F)Cl  27.3 ± 0.5  -12.3 ± 0.5
C=C(S)SC>>CCC(=S)S  76.3 ± 2.0  -9.7 ± 0.3
CC1=CSC(N)C1>>C[C@@]1(C=S)C[C@@H]1N  44.7 ± 0.6  24.8 ± 0.6
COCC#[N+][O-]>>[C-]#[N+]OCOC  65.4 ± 0.4  16.7 ± 0.4
O=NSC1CN1>>S=NOC1CN1  52.9 ± 0.4  10.8 ± 0.4
C=NC(F)(F)C(N)=S>>NC(=S)/C(F)=N\CF  57.6 ± 0.6  4.2 ± 0.6
CCO/C(N)=C(/C)C(C)C=O>>CC[C@@](C)(C(N)=O)[C@H](C)C=O  67.5 ± 0.8  -30.8 ± 0.8
CC(O)C(=N)OC=N>>CC(O)C(=O)NC=N  41.3 ± 0.6  -19.1 ± 0.6
[O-][N+]#CCF>>[C-]#[N+]OCF  92.5 ± 0.4  17.3 ± 0.3
CC1=C[C@@H](P)C[C@@H]1[C@@H](C)CN>>C[C@@H](CN)[C@H]1C[C@@]1(C)/C=C\P  80.3 ± 2.1  24.2 ± 0.8
BC(C)(F)C(=C)Br>>BC/C(Br)=C(\C)F  3.8 ± 0.5  -4.7 ± 0.5
NN1C=C1>>NC1C=N1  34.4 ± 0.3  -53.6 ± 0.3
CC(=C=C1CCC1)C=S>>C=C1CC/C1=C(\C)C=S  58.2 ± 2.1  -14.0 ± 0.6
COC(=O)C#CCBr>>C=C=C(Br)C(=O)OC  54.8 ± 2.1  -2.2 ± 0.6